Isomers by computed energy, eV (electronic energies, gas phase; best shapes found; machine-learned potential)

COP(=O)(OC)OCC(=O)NCCl < COP1(O)(OC)OC=C(NCCl)O1 < COP(=O)(OC)O/C=C(/[O-])[NH2+]CCl
0.00, 1.50 ± 0.04, 1.85 ± 0.04

C[C@H]1CS[C@@](C)(O)[C@]1(C)F < C[C@H]1CS[C@@](O)([C@H](C)F)C1 < C[C@@H]1CS[C@](C)([C@H](C)F)O1 < C=CCS[C@@](C)(O)[C@H](C)F < C=CC[C@@](C)(SO)[C@H](C)F
0.00, 0.06 ± 0.03, 0.36 ± 0.03, 1.01 ± 0.03, 1.43 ± 0.03

CC(=O)c1cc(=O)[nH]c(=O)[nH]1 < O=c1cc(C2CO2)[nH]c(=O)[nH]1 < O=C1C=C(C2CO2)N=C([O-])[NH2+]1
0.00, 1.25 ± 0.03, 3.20 ± 0.03

CC(=O)CNC(=O)Cc1ccc(N)cc1 < Nc1ccc(CC(=O)NCCC=O)cc1 < Nc1ccc(CC(=O)N/C=C\CO)cc1 < Nc1ccc(CC(=O)NCC2CO2)cc1
0.00, 0.33 ± 0.05, 0.64 ± 0.05, 1.22 ± 0.05

C=C(C)/N=C(\C)N[SiH3] < C=C(C)/N=C(/C)N[SiH3] < CC(=N)C/C(C)=N\[SiH3] < CC1=NC(C)(N[SiH3])C1
0.00, 0.07 ± 0.02, 0.33 ± 0.02, 0.62 ± 0.02

C=C(C)C1(CC)N=C1F < CCC1=C(C)C/C1=N\F < C=C(C)C(=C=NF)CC
0.00, 0.63 ± 0.03, 1.11 ± 0.03

NCNC(=O)CC(=O)OO < NCNC1(O)CC(=O)OO1 < NCNC(=O)/C=C(\O)OO < [NH3+]C/N=C(\[O-])CC(=O)OO
0.00, 0.29 ± 0.03, 0.53 ± 0.03, 1.56 ± 0.03

C[C@@H]1CCCC[C@H]1O < CCCCC(C)C=O < CCCCCCC=O
0.00, 0.54 ± 0.01, 0.56 ± 0.01

CNC(=O)CC=O < CNC(=O)/C=C/O < C/N=C(/O)CC=O < C/N=C1/CC(O)O1
0.00, 0.26 ± 0.02, 0.70 ± 0.02, 1.13 ± 0.02

CS(=O)(=O)c1cc(=O)[nH]c(=O)[nH]1 < CS(=O)(=O)C1=NC(=O)NC(=O)C1 < CS(=O)(=O)C1=CC(=O)[NH2+]C([O-])=N1 < C=S(=O)(O)c1cc(=O)[nH]c(=O)[nH]1
0.00, 0.60 ± 0.04, 1.87 ± 0.04, 2.03 ± 0.04